Partners for SC1CN1: lowest calculated barriers found (electronic energies, gas phase; relative to separate molecules; products apart, ions in contact; closed-shell steps only; machine-learned potential)

| partner | products | barrier (kJ/mol) | reaction energy (kJ/mol) |
|---|---|---|---|
| 2-methoxybutadiene | C=C[C@](C)(OC)S[C@@H]1CN1 | 142 ± 9 | -81 ± 3 |
| methyl vinyl ether | CO[C@H](C)S[C@@H]1CN1 | 148 ± 3 | -104 ± 2 |
| furan | C1=C[C@H](S[C@H]2CN2)OC1 | 145 ± 3 | -31 ± 3 |
| methylborane | CB[C@H]1N[C@@H]1S.[H][H] | 94 ± 2 | -12 ± 2 |
| hydrogen sulfide | CNC(S)S | 242 ± 1 | -112 ± 1 |
| 1-methoxybutadiene | C/C=C\[C@H](OC)[C@@H]1N[C@H]1S | 253 ± 3 | -99 ± 3 |
| ozone | O=[O+]O.[S-]C1CN1 | 57 ± 9 | -18 ± 9 |
| hydrogen cyanide | N=CSC1CN1 | 217 ± 2 | -43 ± 2 |
| pyridine | C1=CN[C@H](S[C@@H]2CN2)C=C1 | 92 ± 3 | 16 ± 3 |
| dimethylborane | CB(C)C1(S)CN1.[H][H] | 118 ± 2 | -6 ± 2 |